Computed activation energies (gas phase, no zero-point energy; ±0.7 kcal/mol)

{"reactant": "BSN=C=C(C)/N=C(\\[SiH3])P", "reactions_kcal_mol": [{"product": "BS/N=C/C(C)=N\\C(=[SiH2])P", "barrier": 23, "type": "[1,5] hydrogen shift"}, {"product": "BSN=C=C(C)NC([SiH3])=P", "barrier": 44, "type": "[1,3] hydrogen shift"}]}